Calculated reactions (gas phase, electronic energies; products apart; closed-shell steps only)

CC1PCC(C=[CH2:1])=[C:2]=C1N → CC1PCC2=C[CH2:1][C:2]2=C1N (ring closure (ring of 4)): formed C1–C2; ΔE = -17.0 ± 0.7 kcal/mol, barrier 28.4 ± 0.7 kcal/mol

C=CC1=[C:1]=[C:2](N)C(C)[PH:3]C1 → C=CC1=[CH:1][C@@:2]2(N)[C@@H](C)[P:3]2C1 (rearrangement): broken P3–H4; formed C1–H4, C2–P3; ΔE = -28.3 ± 0.7 kcal/mol, barrier 61.5 ± 2.1 kcal/mol

CC1P[CH2:3]C(C=[CH2:1])=[C:2]=C1N → C[C@H]1P[C@@H:3]2/C(=C\[CH3:1])[C:2]2=C1N (rearrangement): broken C3–H4; formed C1–H4, C2–C3; ΔE = +16.6 ± 0.7 kcal/mol, barrier 76.1 ± 2.1 kcal/mol

* * *

CC(C)/[N:3]=[C:1](/C)C[NH2:2] → CC(C)[NH:3][C:1]1(C)C[NH:2]1 (rearrangement): broken N2–H4; formed C1–N2, N3–H4; ΔE = +14.7 ± 0.6 kcal/mol, barrier 71.1 ± 0.6 kcal/mol

C/C(=N/[CH:2](C)[CH3:3])[CH2:1]N → CC(/N=[CH:2]/C)=[CH:1]/N.[CH4:3] (loss of methane): broken C1–H4, C2–C3; formed C3–H4; ΔE = +13.6 ± 0.6 kcal/mol, barrier 78.3 ± 0.6 kcal/mol

CC(C)/N=[C:2](/[CH3:1])[CH2:3][NH2:4] → CC(C)[N+]#[C-:2].[CH2:3]=[NH:4].[CH4:1] (fragmentation): broken C1–C2, C2–C3, N4–H5; formed C1–H5; ΔE = +39.9 ± 0.6 kcal/mol, barrier 95.7 ± 0.6 kcal/mol

* * *

C[C@H:1]1[O:2][O:3][C@@:4]1(OO)OCN → C[CH:1]=[O:2].NCO[C:4](OO)=[O:3] (retro-[2+2] cycloaddition): broken C1–C4, O2–O3; ΔE = -73.5 ± 0.7 kcal/mol, barrier 31.7 ± 2.2 kcal/mol